Reactions found by calculation (electronic energies, gas phase; relative to separate molecules; from a machine-learned potential)

reactant: C=CCB(CC)C1=[CH:1][C:2]1(C)[OH:3]
product: C=CCB(CC)C(=[CH2:1])[C:2](C)=[O:3]
bonds: broken C1-C2, O3-H4; formed C1-H4
barrier: 181 ± 3 kJ/mol
reaction energy: -143 ± 3 kJ/mol

reactant: CCB(C[CH:2]=[CH2:1])C1=CC1(C)[OH:3]
product: CCB1C[CH2:2][CH2:1][O:3]C2(C)C=C12
bonds: broken O3-H4; formed C1-O3, C2-H4
barrier: 260 ± 3 kJ/mol
reaction energy: -30 ± 3 kJ/mol

reactant: C=CCB(CC)[C:1]1=C[C:2]1(C)[OH:3]
product: C=CCB(CC)/[CH:1]=C\[C:2](C)=[O:3]
bonds: broken C1-C2, O3-H4; formed C1-H4
barrier: 281 ± 3 kJ/mol
reaction energy: -141 ± 3 kJ/mol

reactant: CC1(O)C=C1B(C[CH:2]=[CH2:1])[CH2:3]C
product: C[C@]1(O)C=C1B1C[CH2:2][CH2:1][C@@H:3]1C
bonds: broken C3-H4; formed C1-C3, C2-H4
barrier: 290 ± 9 kJ/mol
reaction energy: -60 ± 3 kJ/mol

reactant: CC[B:3](C[CH:2]=[CH2:1])C1=C[C:4]1(O)[CH3:5]
product: CC[B-:3]1(C2=C[C:4]2=[OH+])C[CH:2]([CH3:5])[CH2:1]1
bonds: broken C4-C5; formed C1-B3, C2-C5
barrier: 437 ± 4 kJ/mol
reaction energy: 107 ± 3 kJ/mol

---

reactant: C[C:3]1=C(S)[S:4]C1.FOC1C[C:1]1=[S:2]
product: C[C:3]12C[S+:4]([C-]1S)[S:2][C:1]21CC1OF
bonds: formed C1-C3, S2-S4
barrier: 19 ± 4 kJ/mol
reaction energy: -45 ± 4 kJ/mol